[1,2] hydrogen shift: 10 computed examples (gas phase, no zero-point energy; closed-shell steps only; from a machine-learned potential)

reaction energy in kJ/mol
C=C(/C=N\O)C(CC)CO>>C=C(/C=[NH+]\[O-])C(CC)CO  25 ± 3
CN1C=NC(C)(C)N1>>CN1[C]NC(C)(C)N1  86 ± 2
O=C(C=S)C1=NCOC1>>[O-]/C(C=S)=C1\COC=[NH+]1  54 ± 3
CC1C/C(=N\O)CCN1>>CC1C/C(=[NH+]\[O-])CCN1  49 ± 3
C=C=COC(F)/N=C\C>>C=C=COC(F)N[C]C  130 ± 3
C=NOC1COC=C1Cl>>[CH]NOC1COC=C1Cl  170 ± 3
C/C(N=C=NN=O)=N\S>>C/C(N=C=NN=O)=[NH+]\[S-]  26 ± 3
CN1OC1C(=O)C#N>>CN1[OH+]/C1=C(\[O-])C#N  232 ± 2
O=C=C=C1C=COC1>>O=C=C=C1C[C]OC1  214 ± 1
CC(C)(CN)OO>>CC(C)(CN)[OH+][O-]  174 ± 2